Loss of ketene: 7 computed examples (gas phase, no zero-point energy; products apart; closed-shell steps only; ±0.5 kcal/mol)

barrier, reaction energy in kcal/mol
C=C=C(CC)SC(N)C(=C)O → C=C=C(CC)SCN.C=C=O: 91, 19
C=C(O)C1(C)COCCC1=C → C=C=O.CC1=C(C)COCC1: 46, 14
C=C(O)/C(=C/N)CC → C=C=O.CC/C=C\N: 63, 22
CC(=O)OC(O)=S → C=C=O.O=C(O)S: 33, 20
C=C(O)C(C)CC → C=C=O.CCCC: 90, 18
C=C(O)C1(C)COCCC1=C → C=C1CCOCC1C.C=C=O: 95, 16
C=C(NC)OC(=O)Cl → C=C=O.CNC(=O)Cl: 34, 3